Calculated reactions, lowest barriers found (electronic energies, gas phase; reactants and products apart; closed-shell steps only; machine-learned potential)

CC(=O)/N=C(/F)N(C)C

| product | reaction energy (kcal/mol) | barrier (kcal/mol) |
|---|---|---|
| C=[N+](C)[C-](F)/N=C(/C)O | +45 ± 1 | 63 ± 1 |
| C/N=C(F)/N=C(/C)OC | +17 ± 1 | 70 ± 1 |

CC[C@@H](CN)C[C@@H](O)S

| product | reaction energy (kcal/mol) | barrier (kcal/mol) |
|---|---|---|
| CCC(CN)CC=S.O | +13 ± 1 | 34 ± 1 |
| CCC(CN)CC=O.S | +11 ± 1 | 48 ± 1 |
| CCC(/C=C\O)CN.S | +20 ± 1 | 62 ± 1 |
| CCC(/C=C/S)CN.O | +12 ± 1 | 72 ± 1 |
| CCC(C)CN.OC=S | +11 ± 1 | 85 ± 2 |
| CCC(C)CN.O=CS | +10 ± 1 | 90 ± 1 |

C=C(O)/N=C1/CCCC1=S

| product | reaction energy (kcal/mol) | barrier (kcal/mol) |
|---|---|---|
| OC1=NC2=C(CCC2)SC1 | -33 ± 1 | 18 ± 1 |
| OC1=N[C@@]23CCC[C@]2(C1)S3 | -30 ± 1 | 21 ± 1 |
| OC1=NC2(CCCC2=S)C1 | -9 ± 1 | 23 ± 1 |
| O=C1CC2(S)CCCC2=N1 | -33 ± 1 | 26 ± 1 |

C=C/C(C)=C\S.CN(C)C

| product | reaction energy (kcal/mol) | barrier (kcal/mol) |
|---|---|---|
| C/C=C(/C)C=S.CN(C)C | -3 ± 1 | 52 ± 2 |
| C/C(=C/S)C(C)CN(C)C | -21 ± 1 | 70 ± 1 |